Calculated reaction energies (gas phase, no zero-point energy; products apart; closed-shell steps only; from a machine-learned potential)

CSCC(C)(C)O

| product | reaction energy (kcal/mol) | kind |
|---|---|---|
| CSC=C(C)C.O | 14.0 ± 0.5 | loss of water |
| C=C(C)CSC.O | 15.5 ± 0.5 | loss of water |
| CCC(C)=O.CS | 10.9 ± 0.5 | loss of methanethiol |
| C.CSCC(C)=O | 8.8 ± 0.5 | loss of methane |

C=C(S)[C@H](N)C(=O)[C@@H](C)OC

| product | reaction energy (kcal/mol) | kind |
|---|---|---|
| CO[C@H](C)C(=O)[C@@H](N)C(C)=S | -6.3 ± 0.8 | [1,3] hydrogen shift |
| C=C1SO[C@H]([C@@H](C)OC)[C@H]1N | 10.3 ± 0.8 |  |

O=C1CN/C1=C/O

| product | reaction energy (kcal/mol) | kind |
|---|---|---|
| O=CC1=C(O)CN1 | 6.5 ± 0.5 | [1,5] hydrogen shift |
| O/C=C1\[C]OCN1 | 31.4 ± 0.5 | [1,2] shift of a group |

C=C(C)OC(=O)CO/C=N/O

| product | reaction energy (kcal/mol) | kind |
|---|---|---|
| CC(=O)CC(=O)CO/C=N/O | -4.9 ± 0.8 | [1,3] shift of a group |
| C#CC.O=C(O)CO/C=N/O | 28.1 ± 0.8 |  |
| C=C(C)OC(=O)COC#N.O | -16.8 ± 0.8 | loss of water |
| C=C(C)O/C(O)=C\O/C=N/O | 27.0 ± 0.8 | [1,3] hydrogen shift |
| C=C(C)OC(=O)COCN=O | 21.0 ± 0.8 | [1,3] hydrogen shift |

C=C(C=C(C)C)CSC

| product | reaction energy (kcal/mol) | kind |
|---|---|---|
| C=C(C)/C=C(\C)CSC | 0.4 ± 0.6 | [1,5] hydrogen shift |
| C=C(C)C=C(C)C.C=S | 26.4 ± 0.7 |  |
| C=C1CSCC(C)(C)C1 | -19.3 ± 0.6 |  |

C#CP(N)C(C)(N)N=S

| product | reaction energy (kcal/mol) | kind |
|---|---|---|
| C/C(N)=N/SC=C=PN | -28.1 ± 2.1 | [3,3] sigmatropic shift |
| C/C(N)=N\SC=C=PN | -26.4 ± 2.1 | [3,3] sigmatropic shift |